Computed reactions and their energies (gas phase, electronic energies; relative to the pair in contact; products in contact; closed-shell steps only; from a machine-learned potential)

C=C[O-].COCOCC=O

| product | reaction energy (kJ/mol) |
|---|---|
| C=CO.COCO/C=C/[O-] | +20 ± 2 |
| COCOC([O-])CCC=O | -102 ± 2 |
| C=COC.O=CCOC[O-] | +20 ± 2 |

CC(=O)[O-].COCOCC(=O)O

| product | reaction energy (kJ/mol) |
|---|---|
| CC(=O)O.COCO/C=C(/[O-])O | +31 ± 2 |
| COCOCOC(C)=O.O=[C-]O | +142 ± 3 |

CC#[O+].COCOCC(F)(F)F

| product | reaction energy (kJ/mol) |
|---|---|
| C=[O+]COC.CC(=O)C(F)(F)F | +49 ± 4 |

COCOCN.[N-]=[N+]=[N-]

| product | reaction energy (kJ/mol) |
|---|---|
| COC[O-].[N-]=[N+]=NCN | +71 ± 3 |
| COCN=[N+]=[N-].NC[O-] | +100 ± 3 |
| C[O-].[N-]=[N+]=NCOCN | +112 ± 3 |
| CN=[N+]=[N-].NCOC[O-] | +86 ± 3 |